Calculated relative energies of isomers, kJ/mol (gas phase, electronic energies; best shapes found; ±2 kJ/mol)

| isomer | energy |
|---|---|
| N#CCCC=N | 0 |
| N#CC/C=C/N | 10 |
| NC1C=CC=N1 | 28 |
| N=C1CC=C1N | 90 |
| [NH+]#CC/C=C/[NH-] | 292 |

| isomer | energy |
|---|---|
| C[C@@H]1BOC[C@]12C[C@H]2C | 0 |
| B/C(C)=C1\COCC1C | 163 |
| B[C@@H](C)C(=C)[C@@H](C)C=O | 181 |
| B/C(C)=C\CO/C=C\C | 243 |

| isomer | energy |
|---|---|
| CC[C@@H]1C[C@@H]2CN2[C@H]1O | 0 |
| C=C=N[C@@H](O)[C@@H](C)CC | 23 |
| C#CN[C@@H](O)[C@@H](C)CC | 86 |

| isomer | energy |
|---|---|
| CO[C@@H]1OCNC[C@]1(C)Cl | 0 |
| C=NC[C@](C)(Cl)[C@@H](O)OC | 45 |
| C=NCO[C@@H](OC)[C@@H](C)Cl | 88 |

| isomer | energy |
|---|---|
| O=CNCC=C=C=S | 0 |
| S=C=C=C1CNCO1 | 26 |
| SC#CC1=CNCO1 | 80 |
| S=C=CC12CN1CO2 | 161 |

| isomer | energy |
|---|---|
| O=C=NCC=C=S | 0 |
| O=C1NCC1=C=S | 35 |
| O=C1NC=C1C=S | 71 |
| OC1=NCC1=C=S | 101 |